Loss of methanol, calculated (electronic energies, gas phase; products apart; closed-shell steps only; from a machine-learned potential, ±3 kJ/mol)

(reaction energy, barrier; kJ/mol)
COSCC[C@H]1C[C@@H]1C | CO.C[C@H]1C[C@@H]1CC=S | 29 | 237
COC1CCNN=C1CF | CO.FCC1=CCCN=N1 | 102 | 291
COC(Cl)NC(=O)C#N | CO.N#CC(=O)/N=C/Cl | 132 | 221
C=C(OC)C(C)(OC)SC | C=C(OC)C(=C)SC.CO | 60 | 272
CO/C(O)=C(/C)S | CC(S)=C=O.CO | 59 | 173
CONPCNO | CO.N=PCNO | -81 | 215
C=C(CC)OSC(C)OC | C=CSOC(=C)CC.CO | 73 | 306
COC(C)(CN)CCl | C/C(=C/N)CCl.CO | 51 | 286
COC(C)(CN)CCl | C/C(=C/Cl)CN.CO | 74 | 287
COC1(C)CN(C)C=C1C | CO.Cc1cn(C)cc1C | -24 | 200
COC1(C)C[SiH2]1 | CC1=C[SiH2]1.CO | 69 | 272
COC(C)(CN)CCl | C=C(CN)CCl.CO | 77 | 300